Computed reactions and barriers (gas phase, electronic energies; reactants and products apart; closed-shell steps only; machine-learned potential)

CC(/C=C\[CH2:2]C#N)=[O:1] → C/C(=C/C=[CH:2]/C#N)[OH:1] ([1,5] hydrogen shift): broken C2–H3; formed O1–H3; barrier 118 ± 2 kJ/mol   ΔE = 12 ± 2 kJ/mol

CC(/C=C\[CH2:2]C#N)=[O:1] → C/C(=C/C=[CH:2]\C#N)[OH:1] ([1,5] hydrogen shift): broken C2–H3; formed O1–H3; barrier 131 ± 2 kJ/mol   ΔE = 9 ± 2 kJ/mol

CC(/[CH:1]=C\CC#N)=[O:2] → CC(=[C:1]=CCC#N)[OH:2] ([1,3] hydrogen shift): broken C1–H3; formed O2–H3; barrier 300 ± 2 kJ/mol   ΔE = 103 ± 2 kJ/mol

CC(=O)/C=C\[CH2:1][C:2]#[N:3] → CC(=O)/C=C\[CH:1]1[CH:2]=[N:3]1 (rearrangement): broken C1–H4; formed C1–N3, C2–H4; barrier 315 ± 9 kJ/mol   ΔE = 172 ± 2 kJ/mol

* * *

C/[C:2](Br)=[CH:3]\N.C[B-]1(C#[O+])C[PH:1]1 → C[B-]1(C#[O+])C[P:1]1[CH:3](N)[CH:2](C)Br (addition): broken P1–H4; formed P1–C3, H4–C2; barrier 156 ± 3 kJ/mol   ΔE = -107 ± 3 kJ/mol

* * *

C#C[C:1](CSC)([OH:2])[C:3]#[N:4] → C#C[C:1](CSC)=[O:2].[C-:3]#[NH+:4] (fragmentation): broken C1–C3, O2–H5; formed N4–H5; barrier 256 ± 3 kJ/mol   ΔE = 105 ± 3 kJ/mol

C#C[C:1](C#N)([OH:2])[CH2:3]SC → C#C/[C:1](C#N)=[CH:3]\SC.[OH2:2] (loss of water): broken C1–O2, C3–H4; formed O2–H4; barrier 292 ± 3 kJ/mol   ΔE = 6 ± 3 kJ/mol

CSCC(C#N)([OH:1])[C:2]#[CH:3] → CSCC1(C#N)[O:1][C:2]1=[CH2:3] (rearrangement): broken O1–H4; formed O1–C2, C3–H4; barrier 305 ± 3 kJ/mol   ΔE = 1 ± 3 kJ/mol

C#[C:3][C:1](C#N)(CSC)[OH:2] → C#[CH:3].CSC[C:1](C#N)=[O:2] (loss of acetylene): broken C1–C3, O2–H4; formed C3–H4; barrier 358 ± 3 kJ/mol   ΔE = 52 ± 3 kJ/mol

C#C[C:1](C#N)([OH:2])[CH2:3]SC → C#C[C:1](C#N)=[O:2].CS[CH3:3] (fragmentation): broken C1–C3, O2–H4; formed C3–H4; barrier 377 ± 3 kJ/mol   ΔE = 70 ± 3 kJ/mol

* * *

CO[C:2](C(O)(C#N)[CH2:1]S(C)(=O)=[O:4])=[O:3] → CO[C:2]1([OH:3])C(O)(C#N)[CH:1]=S(C)(=O)[O:4]1 (rearrangement): broken C1–H5; formed C2–O4, O3–H5; barrier 237 ± 4 kJ/mol   ΔE = 206 ± 4 kJ/mol

COC(=O)C(O)(C#N)[CH2:1]S(C)(=O)=[O:2] → COC(=O)C(O)(C#N)[CH:1]=S(C)(=O)[OH:2] ([1,3] hydrogen shift): broken C1–H3; formed O2–H3; barrier 261 ± 4 kJ/mol   ΔE = 174 ± 4 kJ/mol

COC(=O)C(O)(C#N)CS(=O)([CH3:1])=[O:2] → COC(=O)C(O)(C#N)CS(=O)(=[CH2:1])[OH:2] ([1,3] hydrogen shift): broken C1–H3; formed O2–H3; barrier 276 ± 4 kJ/mol   ΔE = 191 ± 4 kJ/mol

COC(=O)[C:1](C#N)([OH:2])[CH2:3]S(C)(=O)=O → COC(=O)[C:1](C#N)=[O:2].CS(=O)(=O)[CH3:3] (fragmentation): broken C1–C3, O2–H4; formed C3–H4; barrier 421 ± 4 kJ/mol   ΔE = 85 ± 4 kJ/mol

COC(=O)C(C#N)([OH:1])[CH2:2][S:3](C)(=O)=O → COC(=O)C(C#N)([O:1][S:3](C)(=O)=O)[CH3:2] (rearrangement): broken O1–H4, C2–S3; formed O1–S3, C2–H4; barrier 489 ± 4 kJ/mol   ΔE = -13 ± 4 kJ/mol

* * *

CC(=O)/[CH:2]=[CH:1]/C[NH2:3] → CC(=O)[CH2:2][CH:1]1C[NH:3]1 (rearrangement): broken N3–H4; formed C1–N3, C2–H4; barrier 270 ± 2 kJ/mol   ΔE = 48 ± 2 kJ/mol

CC(=O)/C=[CH:1]/C[NH2:2] → CC(=O)/C=[C-:1]/C[NH3+:2] ([1,3] hydrogen shift): broken C1–H3; formed N2–H3; barrier 280 ± 2 kJ/mol   ΔE = 272 ± 2 kJ/mol

NC/C=C/C(=[O:1])[CH3:2] → NC/C=C/C([OH:1])=[CH2:2] ([1,3] hydrogen shift): broken C2–H3; formed O1–H3; barrier 283 ± 2 kJ/mol   ΔE = 43 ± 2 kJ/mol

CC(/[CH:1]=C/CN)=[O:2] → CC(=[C:1]=CCN)[OH:2] ([1,3] hydrogen shift): broken C1–H3; formed O2–H3; barrier 294 ± 2 kJ/mol   ΔE = 110 ± 2 kJ/mol

CC(/C=[CH:1]/C[NH2:3])=[O:2] → C/C(=C\[CH:1]1C[NH:3]1)[OH:2] (rearrangement): broken N3–H4; formed C1–N3, O2–H4; barrier 394 ± 2 kJ/mol   ΔE = 94 ± 2 kJ/mol

* * *

S=C(Br)N[C:1]1=C[CH2:2]1 → S=C(Br)N[C:1]C=[CH2:2] (ring opening): broken C1–C2; barrier 122 ± 2 kJ/mol   ΔE = 42 ± 2 kJ/mol

S=[C:1]([Br:2])[NH:3]C1=CC1 → S=[C:1]=[N:3]C1=CC1.[BrH:2] (loss of hydrogen bromide): broken C1–Br2, N3–H4; formed Br2–H4; barrier 138 ± 2 kJ/mol   ΔE = 45 ± 2 kJ/mol

BrC(=[S:1])[NH:2]C1=CC1 → Br/C([SH:1])=[N:2]\C1=CC1 ([1,3] hydrogen shift): broken N2–H3; formed S1–H3; barrier 163 ± 2 kJ/mol   ΔE = 40 ± 2 kJ/mol

S=[C:1](NC1=C[CH2:3]1)[Br:2] → S=[CH:1]NC1=C[CH:3]1[Br:2] (rearrangement): broken C1–Br2, C3–H4; formed C1–H4, Br2–C3; barrier 290 ± 2 kJ/mol   ΔE = -19 ± 2 kJ/mol

BrC(=[S:1])[NH:2][C:3]1=[CH:4]C1 → BrC1=[N:2][C@@H:3]2C[C@@H:4]2[S:1]1 (rearrangement): broken N2–H5; formed S1–C4, C3–H5; barrier 311 ± 2 kJ/mol   ΔE = -144 ± 2 kJ/mol

S=C(Br)[NH:1]C1=[CH:2]C1 → S=C(Br)[N:1]=C1C[CH2:2]1 (rearrangement): broken N1–H3; formed C2–H3; barrier 331 ± 2 kJ/mol   ΔE = -28 ± 2 kJ/mol

* * *

C[O:3][CH2:2][CH2:1]C(O)C#N → C[OH:3].N#CC(O)[CH:1]=[CH2:2] (loss of methanol): broken C1–H4, C2–O3; formed O3–H4; barrier 297 ± 2 kJ/mol   ΔE = 81 ± 2 kJ/mol

COC[CH2:3][CH:1](C#N)[OH:2] → COC/[CH:3]=[CH:1]/C#N.[OH2:2] (loss of water): broken C1–O2, C3–H4; formed O2–H4; barrier 307 ± 2 kJ/mol   ΔE = 42 ± 2 kJ/mol

CO[CH2:4][CH2:3][CH:1](O)C#[N:2] → CO[CH:4]=[CH2:3].O[CH:1]=C=[NH:2] (fragmentation): broken C1–C3, C4–H5; formed N2–H5; barrier 311 ± 2 kJ/mol   ΔE = 222 ± 2 kJ/mol

N#CC(O)C[CH2:1][O:2][CH3:3] → N#CC(O)C[CH3:1].[O:2]=[CH2:3] (loss of formaldehyde): broken C1–O2, C3–H4; formed C1–H4; barrier 382 ± 9 kJ/mol   ΔE = 39 ± 2 kJ/mol

COC[CH2:3][CH:1](C#N)[OH:2] → COC[CH3:3].N#C[CH:1]=[O:2] (fragmentation): broken C1–C3, O2–H4; formed C3–H4; barrier 409 ± 3 kJ/mol   ΔE = 93 ± 2 kJ/mol

CO[CH2:4][CH2:3][CH:1](C#N)[OH:2] → CO[CH2:4][CH:1](C#N)[CH2:3][OH:2] (rearrangement): broken C1–O2, C3–C4; formed C1–C4, O2–C3; barrier 477 ± 3 kJ/mol   ΔE = -6 ± 2 kJ/mol

* * *

CC(=O)NCC(C=[CH2:1])=[O:2].[CH:3]#[N:4] → CC(=O)NCC1=C[CH2:1][N:4]=[CH:3][O:2]1 ([4+2] cycloaddition): formed C1–N4, O2–C3; barrier 122 ± 3 kJ/mol   ΔE = -54 ± 3 kJ/mol

CC(=O)NCC(C=[CH2:1])=[O:2].N#[CH:3] → CC(=O)NC/C(=C/[CH2:1][C:3]#N)[OH:2] (addition): broken C3–H4; formed C1–C3, O2–H4; barrier 145 ± 3 kJ/mol   ΔE = -76 ± 3 kJ/mol

* * *

C[SH:3].FC(F)(F)OCC(C=[CH2:1])=[O:2] → C[S:3][CH2:1]/C=C(/COC(F)(F)F)[OH:2] (addition): broken S3–H4; formed C1–S3, O2–H4; barrier 81 ± 4 kJ/mol   ΔE = -74 ± 4 kJ/mol

C=C[C:1](COC(F)(F)F)=[O:2].C[SH:3] → C=C[C:1](COC(F)(F)F)([OH:2])[S:3]C (addition): broken S3–H4; formed C1–S3, O2–H4; barrier 140 ± 4 kJ/mol   ΔE = -57 ± 4 kJ/mol

FC(F)(F)OCC(C=[CH2:1])=[O:2].S[CH3:3] → FC(F)(F)OC/C(=C/[CH2:1][CH2:3]S)[OH:2] (addition): broken C3–H4; formed C1–C3, O2–H4; barrier 199 ± 4 kJ/mol   ΔE = -64 ± 4 kJ/mol

* * *

CC(=O)/[CH:2]=[CH:1]/CN.C[N:3]=[N+]=[N-:4] → CC(=O)[C@H:2]1[C@H:1](CN)[N:3](C)N=[N:4]1 ([3+2] cycloaddition): formed C1–N3, C2–N4; barrier 62 ± 3 kJ/mol   ΔE = -122 ± 3 kJ/mol

CC(=O)/[CH:2]=[CH:1]/CN.C[N:3]=[N+]=[N-:4] → CC(=O)[C@@H:2]1[C@@H:1](CN)[N:4]=N[N:3]1C ([3+2] cycloaddition): formed C1–N4, C2–N3; barrier 79 ± 3 kJ/mol   ΔE = -114 ± 3 kJ/mol

C[C:1](/C=C/CN)=[O:2].C[N:3]=[N+]=[N-:4] → C[C:1]1(/C=C/CN)[O:2][N:4]=N[N:3]1C ([3+2] cycloaddition): formed C1–N3, O2–N4; barrier 109 ± 3 kJ/mol   ΔE = 30 ± 3 kJ/mol

CC(=O)/C=C/C[NH2:1].C[N:2]=[N+:3]=[N-] → CC(=O)/C=C/C[NH2+:1][N-:2]C.N#[N:3] (substitution at nitrogen): broken N2–N3; formed N1–N2; barrier 173 ± 3 kJ/mol   ΔE = -18 ± 3 kJ/mol

* * *

C/C=[N:1]/[CH:2](C)C=C=[NH:3] → C/[CH:2]=C/C#[N:3].CC=[NH:1] (fragmentation): broken N1–C2, N3–H4; formed N1–H4; barrier 156 ± 2 kJ/mol   ΔE = -29 ± 2 kJ/mol

CC(C=C=[NH:3])/[N:2]=[CH:1]/C → C[C@H]1C=C=[N:3][C@@H:1](C)[NH:2]1 (rearrangement): broken N3–H4; formed C1–N3, N2–H4; barrier 255 ± 2 kJ/mol   ΔE = 59 ± 2 kJ/mol

C/C=N/C(C)[CH:1]=C=[NH:2] → C/C=N/C(C)[CH2:1]C#[N:2] (rearrangement): broken N2–H3; formed C1–H3; barrier 274 ± 2 kJ/mol   ΔE = -120 ± 2 kJ/mol

CC(C=C=N)/[N:2]=C/[CH3:1] → CC(C=C=N)[NH:2]C=[CH2:1] ([1,3] hydrogen shift): broken C1–H3; formed N2–H3; barrier 285 ± 2 kJ/mol   ΔE = 22 ± 2 kJ/mol

* * *

C1[C@@H:4](N=[O:3])[C@@H:5]1[OH:6].N=C(O)[C:1](N)=[O:2] → N=C(O)[C:1](N)([OH:2])[O:3]/N=[CH:4]/C[CH:5]=[O:6] (two become one): broken C4–C5, O6–H7; formed C1–O3, O2–H7; barrier 95 ± 4 kJ/mol   ΔE = -110 ± 4 kJ/mol

N=C(O)C([NH2:1])=[O:2].O=N[C@@H:3]1C[C@H:4]1[OH:5] → N=C(O)C(=[NH:1])[OH:2].O=N[CH2:3]C[CH:4]=[O:5] (exchange): broken N1–H6, C3–C4, O5–H7; formed O2–H7, H6–C3; barrier 104 ± 4 kJ/mol   ΔE = -14 ± 4 kJ/mol

N=C(O)[C:1](N)=[O:2].O=N[C@@H]1C[C@H]1[OH:3] → N=C(O)[C@@:1](N)([OH:2])[O:3][C@@H]1C[C@H]1N=O (addition): broken O3–H4; formed C1–O3, O2–H4; barrier 161 ± 4 kJ/mol   ΔE = 25 ± 4 kJ/mol

C1[C@@H]([OH:5])[C@@H:4]1N=[O:3].N=C(O)[C:1](N)=[O:2] → N=C(O)[C@@:1](N)([OH:2])[O:3]/N=[C:4]1/C[C@H]1[OH:5] (two become one): broken C4–H6, O5–H7; formed C1–O3, O2–H7, O5–H6; barrier 275 ± 4 kJ/mol   ΔE = 22 ± 4 kJ/mol